[4+2] cycloaddition: 10 computed examples (gas phase, no zero-point energy; relative to separate molecules; machine-learned potential)

reaction energy, barrier in kcal/mol
- C=C(C=O)N=N.O=C1CCSN1 → O=CC1=NNC2(CCSN2)OC1: -23.4 ± 0.8, 36.3 ± 0.9
- C=C=C(C)N=C.CNOC1=CC1 → C=C1C(C)=NC[C@@H]2C[C@]12ONC: -94.0 ± 0.8, 7.6 ± 0.8
- C=CCCO.CN1C=CC1=N → CN1C2=C[C@@H]1[C@H](CCO)CN2: +20.8 ± 0.8, 45.8 ± 0.8
- O=C1OCC1=S.S=C1N=CCN1 → S=C1NCC2OC3=C(CO3)SN12: +7.1 ± 0.8, 15.5 ± 0.8
- C=C(CO)N=N.C=C(O)SCF → OCC1=NNCC(O)(SCF)C1: -48.0 ± 0.8, 32.1 ± 0.8
- CCOC(=O)O.N/C=C/C#CO → CCO[C@@]1(O)OC(O)=C=C[C@@H]1N: +7.3 ± 0.8, 49.1 ± 0.8
- N#COC(=S)Br.N=C1C=NC=N1 → N#CO[C@@]1(Br)SN2C=N[C@H]1C2=N: -1.1 ± 0.8, 29.6 ± 0.8
- C=NC(=N)Cl.CC(N)/C=C/S → C[C@@H](N)[C@@H]1CN=C(Cl)N[C@H]1S: -42.8 ± 0.8, 14.4 ± 0.8
- C=C1NCC1=N.O/C(S)=C(/F)Cl → O[C@@]1(S)CC2=C(CN2)N[C@@]1(F)Cl: -35.5 ± 0.8, 36.0 ± 0.8
- C/C=C(\O)N=S.O=CC1CNO1 → C[C@@H]1O[C@H]([C@@H]2CNO2)SN=C1O: -41.5 ± 2.2, 7.9 ± 2.2